Isomers, calculated energies in eV (gas phase, electronic energies; best shapes found)

| isomer | energy |
|---|---|
| C=C1C=NC(=O)C(=O)/C1=C/O | 0.00 |
| CC1=C(C=O)C(=C=O)ON=C1 | 2.15 ± 0.03 |
| C=C1C=NOC(=C=O)C1C=O | 2.52 ± 0.03 |
| C=C1C=NOC(=C=O)/C1=C/O | 2.60 ± 0.03 |
| O=C1C[C@]23C=NO[C@]12/C3=C/O | 3.74 ± 0.03 |
| C=C1C(=C=C=O)[C@H](O)[C@H]1N=O | 4.18 ± 0.03 |

---

| isomer | energy |
|---|---|
| C=C1NC([SiH3])=NC1=S | 0.00 |
| N=C1CC(=S)N=C1[SiH3] | 0.30 ± 0.03 |
| C=C/N=C(\[SiH3])N=C=S | 0.66 ± 0.03 |
| C=C=NC([SiH3])N=C=S | 1.16 ± 0.03 |
| C=C1NC1([SiH3])N=C=S | 1.66 ± 0.03 |
| N#CSCC1=C([SiH3])N1 | 2.77 ± 0.03 |

---

| isomer | energy |
|---|---|
| CC(O)(F)C(=O)C=N | 0.00 |
| CC1(F)ONCC1=O | 1.17 ± 0.02 |
| CC1(F)ONC=C1O | 1.63 ± 0.02 |
| C=C(F)C(=O)CNO | 2.01 ± 0.03 |
| C[C@]1(F)ON2C[C@@]21O | 2.57 ± 0.02 |

---

| isomer | energy |
|---|---|
| O=C1OCCCC1S | 0.00 |
| C=CCC(S)C(=O)O | 0.20 ± 0.02 |
| OC1=C(S)CCCO1 | 0.52 ± 0.02 |
| O=CCCC(S)C=O | 0.80 ± 0.02 |
| O[C@]12OCCC[C@H]1S2 | 0.81 ± 0.02 |
| O=C1SC1CCCO | 1.11 ± 0.02 |
| O=C=C(S)CCCO | 1.25 ± 0.03 |

---

| isomer | energy |
|---|---|
| N[C@]1(Br)CSC[C@@H](N=O)O1 | 0.00 |
| N=C(Br)CSCC(O)N=O | 0.21 ± 0.03 |
| N/C(Br)=C\SCC(O)N=O | 0.30 ± 0.03 |
| C/C(N=O)=[O+]\C(N)(Br)C[S-] | 1.79 ± 0.09 |
| [NH2+]=C(Br)CSC/C(O)=N\[O-] | 2.05 ± 0.03 |

---

| isomer | energy |
|---|---|
| CSC1=CC(C)(Cl)CC1(C)C | 0.00 |
| CSC1C(Cl)=C(C)CC1(C)C | 0.16 ± 0.03 |
| CS[C@H]1[C@]2(C)C[C@H](C)[C@@]1(Cl)C2 | 0.64 ± 0.03 |

---

| isomer | energy |
|---|---|
| NCC(=C=S)C(N)CCl | 0.00 |
| NC[C@]1(C(=S)Cl)C[C@@H]1N | 0.04 ± 0.03 |
| NC1C[NH2+]C/C1=C(\[S-])Cl | 0.32 ± 0.03 |
| N[C@H]1C[C@@]12CN[C@]2(S)Cl | 0.55 ± 0.03 |
| NC/C(CC=[NH2+])=C(\[S-])Cl | 0.84 ± 0.03 |

---

| isomer | energy |
|---|---|
| CNC(=N)C#N | 0.00 |
| CN/N=C\C#N | 1.06 ± 0.02 |
| C/N=N/C=C=N | 2.17 ± 0.02 |
| CNN=C=C=N | 2.87 ± 0.02 |

---

| isomer | energy |
|---|---|
| CC(=O)C(=S)CF | 0.00 |
| CC1=C(F)CSO1 | 0.59 ± 0.02 |
| CC12O[S+]1[C-]2CF | 1.07 ± 0.02 |

---

| isomer | energy |
|---|---|
| CC1(Cl)CCOC1=C=C=O | 0.00 |
| CC(Cl)(C=C=C=O)CC=O | 0.62 ± 0.03 |
| CC(Cl)(C#CC=O)CC=O | 0.79 ± 0.03 |
| C=C(Cl)CCOC#CC=O | 1.69 ± 0.03 |